Calculated reaction energies (gas phase, no zero-point energy; ±2 kcal/mol)

{"reactant": "C=C1CC(N)(N=S)C1", "reactions_kcal_mol": [{"product": "C=C1CC(N)=[N+]([S-])C1", "reaction_energy": -46.6, "type": "[1,2] shift of a group"}]}